Lowest calculated barriers found (gas phase, electronic energies; products apart; machine-learned potential)

C=C(CN)CO/C=C/Br

| product | barrier (kJ/mol) | reaction energy (kJ/mol) |
|---|---|---|
| C=C(CN)CC(Br)C=O | 141 ± 3 | -82 ± 3 |
| C=C([CH-]/[O+]=C\CBr)CN | 229 ± 3 | 131 ± 3 |
| C=C1CO[C@@H](CBr)[C@@H]1N | 388 ± 3 | -89 ± 3 |

C=C(CO/C=C/CC)CC(=O)O

| product | barrier (kJ/mol) | reaction energy (kJ/mol) |
|---|---|---|
| C=C(CC(=O)O)CC(C=O)CC | 126 ± 2 | -75 ± 2 |

C=C(Cl)CO/C=C\c1ccco1

| product | barrier (kJ/mol) | reaction energy (kJ/mol) |
|---|---|---|
| C=C(Cl)CC(C=O)c1ccco1 | 142 ± 4 | -65 ± 4 |

C=CCO/C=C/C(=O)OC

| product | barrier (kJ/mol) | reaction energy (kJ/mol) |
|---|---|---|
| C=CCC(C=O)C(=O)OC | 134 ± 2 | -47 ± 2 |
| C=CCOCC1COC1=O | 364 ± 9 | 24 ± 2 |
| C=CCO/C=C/OC.[C-]#[O+] | 434 ± 2 | 137 ± 2 |

C=C(CO/C=C/OC(F)(F)F)CC(=O)O

| product | barrier (kJ/mol) | reaction energy (kJ/mol) |
|---|---|---|
| C=C(CC(=O)O)CC(C=O)OC(F)(F)F | 146 ± 4 | -88 ± 4 |
| C=C(C)CO/C=C/OC(F)(F)F.O=C=O | 316 ± 4 | -25 ± 4 |
| C=C(C=C=O)CO/C=C/OC(F)(F)F.O | 336 ± 4 | 137 ± 4 |

C=C(CO/C=C/C)P(C)C

| product | barrier (kJ/mol) | reaction energy (kJ/mol) |
|---|---|---|
| C=C(CC(C)C=O)P(C)C | 127 ± 3 | -73 ± 3 |
| C=C1C[OH+][CH-]C(C)CP1C | 436 ± 3 | 287 ± 3 |

C=COCC(=C)N(C)C

| product | barrier (kJ/mol) | reaction energy (kJ/mol) |
|---|---|---|
| C=C(CCC=O)N(C)C | 147 ± 3 | -76 ± 3 |
| C=C(C)N(C)C.C=C=O | 226 ± 3 | 13 ± 3 |
| C#C.C=C(CO)N(C)C | 344 ± 3 | 139 ± 3 |
| CC1C=C(N(C)C)CO1 | 378 ± 3 | -79 ± 3 |
| C=C1COCCCN1C | 444 ± 3 | -63 ± 3 |

C=C(S)CO/C=C\[Si](C)(C)C

| product | barrier (kJ/mol) | reaction energy (kJ/mol) |
|---|---|---|
| C[Si](C)(C)CC1CC(=S)CO1 | 145 ± 3 | -82 ± 3 |
| C=C(S)CC(C=O)[Si](C)(C)C | 151 ± 3 | -75 ± 3 |

C=CCO/C=C/C(F)(F)F

| product | barrier (kJ/mol) | reaction energy (kJ/mol) |
|---|---|---|
| C=CCC(C=O)C(F)(F)F | 133 ± 3 | -62 ± 3 |
| C=CC.O=C=CC(F)(F)F | 202 ± 3 | 30 ± 3 |
| C=C=C.O=CCC(F)(F)F | 255 ± 3 | 81 ± 3 |
| C=CCOC=C=C(F)F.F | 347 ± 3 | 196 ± 3 |
| CC1COC=C1C(F)(F)F | 369 ± 3 | -85 ± 3 |
| FC(F)(F)CC1C=CCO1 | 375 ± 3 | -78 ± 3 |

C=C/C=C\OCC(=C)C#N

| product | barrier (kJ/mol) | reaction energy (kJ/mol) |
|---|---|---|
| C=CC(C=O)CC(=C)C#N | 146 ± 3 | -65 ± 3 |
| N#C[C@@]12CC=C[C@@H](C1)OC2 | 163 ± 3 | -138 ± 3 |

C=C(CO/C=C\C#N)SC

| product | barrier (kJ/mol) | reaction energy (kJ/mol) |
|---|---|---|
| C=C(CC(C#N)C=O)SC | 138 ± 3 | -65 ± 3 |
| C=C(CN=C=CC=O)SC | 285 ± 3 | 43 ± 3 |
| CSC1=COC=CC(=N)C1 | 300 ± 3 | -22 ± 3 |
| C=C(COC=C=C=N)SC | 456 ± 3 | 149 ± 3 |

C=CCO/C=C\CC#N

| product | barrier (kJ/mol) | reaction energy (kJ/mol) |
|---|---|---|
| C=CCC(C=O)CC#N | 128 ± 3 | -80 ± 3 |